Isomers by computed energy, kcal/mol (electronic energies, gas phase; best shapes found; from a machine-learned potential, ±0.6 kcal/mol)

| isomer | energy |
|---|---|
| O=C(C#CCl)C(=O)CCl | 0 |
| C=C(Cl)OC(Cl)=C=C=O | 3 |
| O=C(C#CCl)C1(Cl)CO1 | 22 |
| O=C1C2=C(Cl)OCC12Cl | 22 |

| isomer | energy |
|---|---|
| C=C(C)[C@H](C)[C@H]1SC1=O | 0 |
| C=C(C)C(C)C(=S)C=O | 1 |
| C[C@H]1[C@@]2(C)CC(=O)[C@@]12S | 4 |
| C=C(C)C(C)C(S)=C=O | 4 |
| C[C@H]1C(C)(C)[C@@]12SC2=O | 9 |
| C=C(C)C(C)C([S-])=C=[OH+] | 52 |

| isomer | energy |
|---|---|
| CN1BCC(N)C1 | 0 |
| CC(N)CN1BC1 | 41 |
| BC/N=C/C(C)N | 54 |
| CC(N)C[N+]1=C[BH2-]1 | 56 |

| isomer | energy |
|---|---|
| CC1=NC(C=O)OC1=N | 0 |
| C/C(=N/O)c1ncco1 | 26 |
| C/C(C#N)=N/OCC=O | 45 |
| C/C(C#N)=N/O/C=C\O | 50 |
| CC1=NOC=COC1=N | 57 |
| C=C1C(=N)OCC2ON12 | 62 |
| C=C1NOC=COC1=N | 67 |
| CC(=C=N)N1OC1C=O | 87 |